Calculated reactions (gas phase, electronic energies; machine-learned potential, ±0.7 kcal/mol)

Reactions of C=CC(S(C)=O)[Si](C)(C)C

| product | barrier (kcal/mol) | kind |
|---|---|---|
| C=C[CH-][S+](C)O[Si](C)(C)C | 21.9 | [1,3] shift of a group |
| C=C[C-]([S+](C)O)[Si](C)(C)C | 49.0 | [1,3] hydrogen shift |
| C=C[CH-][S+](C)O.C=[Si](C)C | 74.9 |  |
| C[S+]1OCC[C-]1[Si](C)(C)C | 82.4 |  |
| C#C.C[S+](O)[CH-][Si](C)(C)C | 95.4 | loss of acetylene |